Substituent effects on [R]C(=O)CC(=O)Br ([1,3] hydrogen shift), calculated (gas phase, electronic energies; closed-shell steps only; lowest routes found; from a machine-learned potential, ±0.6 kcal/mol)

R = trifluoromethyl: O=C(Br)CC(=O)C(F)(F)F → O=C(/C=C(\O)Br)C(F)(F)F

| R | barrier relative to R = H (kcal/mol) | reaction energy (kcal/mol) |
|---|---|---|
| trifluoromethyl | -1 | +3 |
| cyano | -1 | +3 |
| methylsulfinyl | -1 | +5 |
| H | 0 | +4 |
| dimethylphosphino | +1 | +4 |
| isopropyl | +3 | +4 |
| acetoxy | +4 | +8 |
(R = H: 67 kcal/mol)